Calculated reactions, lowest barriers found (gas phase, electronic energies; relative to separate molecules; products apart, ions in contact; closed-shell steps only)

reaction, reaction energy, barrier (kJ/mol)
C=C(O)C(=C)Cl.CS/N=C\CF>>C=C(Cl)C(C)(O)N(/C=C/F)SC,-49 ± 4,151 ± 4
C=C(O)C(=C)Cl.CS/N=C\CF>>CS/N=C\C(F)C/C(O)=C(\C)Cl,-125 ± 4,200 ± 9
C=C(O)C(=C)Cl.CS/N=C\CF>>C=C(O)C(Cl)CN(/C=C/F)SC,-42 ± 4,221 ± 4
CCN=C=C(C)CNC>>C=C.CNCC(C)C#N,-20 ± 3,162 ± 3
CCN=C=C(C)CNC>>C=[NH+]C/C(C)=C/[N-]CC,125 ± 3,185 ± 3
CCN=C=C(C)CNC>>C=C(C)/C=N\CC.C=N,49 ± 3,239 ± 3
CCN=C=C(C)CNC>>CC/N=C1/C(C)CN1C,-53 ± 3,295 ± 3
CC1=C=C(OBr)CNC1>>C=C(C)C#COBr.C=N,98 ± 3,209 ± 3
CC1=C=C(OBr)CNC1>>C=NCC(C)=C=COBr,-17 ± 3,250 ± 3
C=C(O)PCO.NCc1nc(Cl)co1>>NCC1=N[C@H](Cl)[C@@H](C/C(O)=P/CO)O1,-107 ± 4,130 ± 4
NOC1([SH+]c2n[nH]cc2[O-])CN1>>C[N+]#CON.[O-]c1c[nH]nc1S,39 ± 9,254 ± 4
CP[C@]1(Cl)CCC[C@H]1C>>CC1CCCC1=[PH](C)Cl,45 ± 3,166 ± 3
CP[C@]1(Cl)CCC[C@H]1C>>CCCC(C)/C(Cl)=P/C,53 ± 3,341 ± 9
CP[C@]1(Cl)CCC[C@H]1C>>CCCCC/C(Cl)=P/C,56 ± 3,344 ± 9